Calculated reactions, lowest barriers found (gas phase, no zero-point energy; relative to separate molecules; ±4 kJ/mol)

{
 "reactant": "C=C=C(P)C=C.FC(Cl)=C1CC1",
 "reactions_kj_mol": [
  {
   "product": "C=C1C(P)=CCC(F)(Cl)C12CC2",
   "reaction_energy": -328,
   "barrier": 82,
   "type": "[4+2] cycloaddition"
  },
  {
   "product": "C=C1C(P)=CCC2(CC2)C1(F)Cl",
   "reaction_energy": -319,
   "barrier": 90,
   "type": "[4+2] cycloaddition"
  },
  {
   "product": "C#C[C@@](P)(C=C)[C@@](F)(Cl)C1CC1",
   "reaction_energy": -134,
   "barrier": 161,
   "type": "addition"
  },
  {
   "product": "C=C(/C(P)=C\\C)C1C/C1=C(\\F)Cl",
   "reaction_energy": -154,
   "barrier": 217,
   "type": "addition"
  }
 ]
}